Computed activation energies (electronic energies, gas phase; relative to separate molecules; machine-learned potential, ±0.03 eV)

From COC(=O)/C=C/CCO.N

| product | barrier (eV) | kind |
|---|---|---|
| COC(=O)CC(N)CCO | 1.82 | addition |
| COC(N)(O)/C=C/CCO | 2.02 | addition |